Easiest reactions found, calculated (gas phase, electronic energies; ±0.03 eV)

product, barrier, reaction energy (eV)

Reactions of FC([S-])=C=[SH+]
FC(S)=C=S	0.70	-0.99

Reactions of CC1(N=C=O)CON1CO
C=NOC/C(C)=N\C(=O)O	1.53	-0.69
C/C(CO/N=C\O)=N/C=O	1.88	-0.31
CC12CON1COC(=O)N2	2.52	-0.67